Computed activation energies (gas phase, no zero-point energy; closed-shell steps only; from a machine-learned potential)

reactant: O=C1NC(=O)[C@@H]([CH:1]=O)[C@H]1[N+](=[O:2])[O-:3]
product: O=C1NC(=O)[C@@H]2[C@H]1N([OH:3])[O:2][C:1]2=O
bonds: broken C1–H4; formed C1–O2, O3–H4
barrier: 202 ± 4 kJ/mol

reactant: O=C1NC(=O)[C@H:2]([N+:4](=O)[O-:5])[C@@H:1]1[CH:3]=O
product: O=C1NC(=O)[CH:2]=[CH:1]1.O=[CH:3][O:5][N:4]=O
bonds: broken C1–C3, C2–N4; formed C3–O5
barrier: 216 ± 4 kJ/mol

reactant: O=C[C@@H]1C(=O)NC(=O)[C@@H:1]1[N+](=O)[O-:2]
product: O=CC1C(=O)NC(=O)/[C:1]1=[N+](/[O-])[OH:2]
bonds: broken C1–H3; formed O2–H3
barrier: 250 ± 4 kJ/mol

reactant: O=C[C@@H]1[C:3](=O)[NH:2][C:1](=O)[C@@H:4]1[N+](=O)[O-:5]
product: O=CC1[C:3](=O)[O:5][N+]([O-])=[CH:4]1.O=[C:1]=[NH:2]
bonds: broken C1–C4, N2–C3; formed C3–O5
barrier: 266 ± 4 kJ/mol

reactant: O=C[C@@H:2]1[C:1](=O)NC(=O)[C@@H:3]1[N+:4](=O)[O-:5]
product: O=C/[CH:2]=[CH:3]/C(=O)N[C:1](=O)[O:5][N:4]=O
bonds: broken C1–C2, C3–N4; formed C1–O5
barrier: 290 ± 4 kJ/mol

reactant: CC(=O)O[C@@H]1C(=O)[NH:2]C(=[O:1])[C@H]1c1ccc(C)cc1
product: CC(=O)O[C@@H]1C(=O)[N:2]=C([OH:1])[C@H]1c1ccc(C)cc1
bonds: broken N2–H3; formed O1–H3
barrier: 229 ± 5 kJ/mol

reactant: NC[C:4]#C[C:3](=O)[O:2][CH3:1]
product: NC[CH:4]=C=[C:3]=O.[CH2:1]=[O:2]
bonds: broken C1–H5, O2–C3; formed C4–H5
barrier: 241 ± 2 kJ/mol

reactant: COC(C#C[CH2:2]N)=[O:1]
product: COC(=C=C=[CH:2]N)[OH:1]
bonds: broken C2–H3; formed O1–H3
barrier: 265 ± 2 kJ/mol

reactant: COC(C#[C:2]C[NH2:3])=[O:1]
product: COC(=C=[C:2]1C[NH:3]1)[OH:1]
bonds: broken N3–H4; formed O1–H4, C2–N3
barrier: 281 ± 2 kJ/mol

reactant: C[O:1][C:2](=O)C#C[CH2:3]N
product: C[OH:1].N[CH:3]=C=C=[C:2]=O
bonds: broken O1–C2, C3–H4; formed O1–H4
barrier: 317 ± 2 kJ/mol

reactant: COC(=O)C#[C:1][CH2:2][NH2:3]
product: COC(=O)C#[CH:1].[CH2:2]=[NH:3]
bonds: broken C1–C2, N3–H4; formed C1–H4
barrier: 317 ± 2 kJ/mol

reactant: B/C(=C(/C#[C:3]C)OC)[NH:1][CH3:2]
product: BC(C(=C=[C:3](C)[CH3:2])OC)=[NH:1]
bonds: broken N1–C2; formed C2–C3
barrier: 302 ± 3 kJ/mol

reactant: C#C[CH:1]1N(C(C)(C)C)C[S:2]1
product: C#C/[CH:1]=[N+](\C[S-:2])C(C)(C)C
bonds: broken C1–S2
barrier: 132 ± 3 kJ/mol

reactant: CC(C)(C)N1[CH:2](C#[CH:1])[S:3][CH2:4]1
product: CC(C)(C)N([CH:2]=C=[CH2:1])[CH:4]=[S:3]
bonds: broken C2–S3, C4–H5; formed C1–H5
barrier: 220 ± 3 kJ/mol

reactant: CC(C)(C)[N:2]1CSC1C#[CH:1]
product: CC(C)(C)[N+:2]12CSC1[C-]=[CH:1]2
bonds: formed C1–N2
barrier: 230 ± 3 kJ/mol

reactant: CCCO[C@@:1]1(C)C=C[C@H:2]1[SiH2]C
product: CCCO/[C:1](C)=C/C=[CH:2]\[SiH2]C
bonds: broken C1–C2
barrier: 110 ± 3 kJ/mol

reactant: C[SiH2][C@@H]1C=C[C@]1(C)O[CH2:3][CH2:2][CH3:1]
product: C[SiH2][C@@H]1C=C[C@]1(C)O[CH3:3].[CH2:1]=[CH2:2]
bonds: broken C1–H4, C2–C3; formed C3–H4
barrier: 367 ± 3 kJ/mol

reactant: C=C(C)C(SC)[NH:1]O[OH:2]
product: C=C(C)C(SC)[NH2+:1]O[O-:2]
bonds: broken O2–H3; formed N1–H3
barrier: 173 ± 3 kJ/mol

reactant: CC(=[CH2:1])[CH:2](NOO)[S:3][CH3:4]
product: CC([CH3:1])=[CH:2]NOO.[S:3]=[CH2:4]
bonds: broken C2–S3, C4–H5; formed C1–H5
barrier: 192 ± 3 kJ/mol

reactant: C=C(C)[CH:1](SC)[NH:2][O:3]O
product: C=C(C)[C:1](SC)=[NH:2].O[OH:3]
bonds: broken C1–H4, N2–O3; formed O3–H4
barrier: 210 ± 3 kJ/mol

reactant: CC(=S)[C@H:1](N)[C@:2]1(C)C[O:3]1
product: CC(=S)/[C:1](N)=[C:2](/C)C[OH:3]
bonds: broken C1–H4, C2–O3; formed O3–H4
barrier: 238 ± 3 kJ/mol

reactant: CC(=[S:1])[C@H:2](N)[C@]1(C)CO1
product: C/C([SH:1])=[C:2](\N)C1(C)CO1
bonds: broken C2–H3; formed S1–H3
barrier: 243 ± 3 kJ/mol

reactant: C[C@@]1([C@@H](N)C([CH3:1])=[S:2])CO1
product: C[C@@]1([C@@H](N)C(=[CH2:1])[SH:2])CO1
bonds: broken C1–H3; formed S2–H3
barrier: 259 ± 3 kJ/mol

reactant: CC(=S)[C@H](N)[C@:1]1([CH3:2])C[O:3]1
product: CC(=S)C(N)[C:1](C[OH:3])=[CH2:2]
bonds: broken C1–O3, C2–H4; formed O3–H4
barrier: 260 ± 3 kJ/mol

reactant: C=C1C=CS[CH:1]1[CH:2]=O
product: C=C1C=C[S+]=[C:1]1[CH2:2][O-]
bonds: broken C1–H3; formed C2–H3
barrier: 228 ± 3 kJ/mol

reactant: C=C1[CH:1]=C[S:2][CH:3]1C=[O:4]
product: C=C1[CH:1](C=[S:2])[O:4]C=[CH:3]1
bonds: broken S2–C3; formed C1–O4
barrier: 236 ± 3 kJ/mol

reactant: O=C[CH:3]1C(=[CH2:1])C=C[S:2]1
product: O=C[CH:3]1/C(=C\C=[S:2])[CH2:1]1
bonds: broken S2–C3; formed C1–C3
barrier: 244 ± 2 kJ/mol

reactant: C1=C[C:2](=[CH2:1])[CH:3](C=[O:4])S1
product: C(=C/[C:2]#[CH:1])/S/[CH:3]=C/[OH:4]
bonds: broken C1–H5, C2–C3; formed O4–H5
barrier: 277 ± 2 kJ/mol

reactant: C=[C:1]1C=[CH:2]S[CH:3]1C=[O:4]
product: C=[C:1]=C[CH:2]1S[CH:3]=C[O:4]1
bonds: broken C1–C3; formed C2–O4
barrier: 308 ± 3 kJ/mol

reactant: C1=[CH:2]SC([CH:3]=[O:4])C1=[CH2:1]
product: C1=C2[C@H]3S[C@@H:2]1[C@H:3]3[O:4][CH2:1]2
bonds: formed C1–O4, C2–C3
barrier: 311 ± 2 kJ/mol

reactant: CO/C=N/[C:2]#CN[CH3:1]
product: CO/C=N/[CH:2]=[C-]/[NH+]=[CH2:1]
bonds: broken C1–H3; formed C2–H3
barrier: 231 ± 2 kJ/mol

reactant: CO/[CH:2]=N/C#C[NH:1]C
product: CO[CH2:2]N=C=C=[N:1]C
bonds: broken N1–H3; formed C2–H3
barrier: 354 ± 2 kJ/mol

reactant: NC[CH2:4][S:3][CH:2](Br)C=[CH2:1]
product: Br/[CH:2]=C\[CH3:1].NC[CH:4]=[S:3]
bonds: broken C2–S3, C4–H5; formed C1–H5
barrier: 189 ± 2 kJ/mol

reactant: BrC(SCC[NH2:3])[CH:2]=[CH2:1]
product: BrC1SCC[NH:3][CH2:1][CH2:2]1
bonds: broken N3–H4; formed C1–N3, C2–H4
barrier: 216 ± 2 kJ/mol

reactant: C=CC(Br)S[CH2:1][CH2:2][NH2:3]
product: C=CC(Br)S[CH:1]=[CH2:2].[NH3:3]
bonds: broken C1–H4, C2–N3; formed N3–H4
barrier: 278 ± 2 kJ/mol

reactant: NC[CH2:3]SC(Br)[CH:2]=[CH2:1]
product: NC[C@H:3]1S[C@@H](Br)[CH2:2][CH2:1]1
bonds: broken C3–H4; formed C1–C3, C2–H4
barrier: 372 ± 2 kJ/mol

reactant: C[C:1]1([Br:2])OCCC[CH2:3]1
product: C[C:1]1=[CH:3]CCCO1.[BrH:2]
bonds: broken C1–Br2, C3–H4; formed Br2–H4
barrier: 121 ± 3 kJ/mol

reactant: C1CC[C:2]([CH3:1])([Br:3])OC1
product: C1CC[C:2](=[CH2:1])OC1.[BrH:3]
bonds: broken C1–H4, C2–Br3; formed Br3–H4
barrier: 133 ± 2 kJ/mol

reactant: C[C:1]1([Br:2])CCC[CH2:3][O:4]1
product: C[C:1](CCC[CH2:3][Br:2])=[O:4]
bonds: broken C1–Br2, C3–O4; formed Br2–C3
barrier: 262 ± 3 kJ/mol

reactant: C[C:1]1([Br:2])CCC[CH2:3]O1
product: C[C@H:1]1CCC[C@H:3]([Br:2])O1
bonds: broken C1–Br2, C3–H4; formed C1–H4, Br2–C3
barrier: 287 ± 3 kJ/mol

reactant: Br[C:2]1([CH3:1])CCCC[O:3]1
product: Br[C:2](CCCC[OH:3])=[CH2:1]
bonds: broken C1–H4, C2–O3; formed O3–H4
barrier: 330 ± 2 kJ/mol

reactant: C[C:1]1(Br)[CH2:2]CCC[O:3]1
product: C/[C:1](Br)=[CH:2]\CCC[OH:3]
bonds: broken C1–O3, C2–H4; formed O3–H4
barrier: 378 ± 2 kJ/mol